[3,3] sigmatropic shift, calculated reaction energy (gas phase, electronic energies; closed-shell steps only; machine-learned potential, ±3 kJ/mol)

reaction energy in kJ/mol
- CC(C#CON)OC#CF → CC=C=C(ON)C(F)=C=O: -237
- C=C1CC=CSC1(N)O → NC(O)=C1CC(C=S)C1: 94
- O=C1CN=C(F)SC1=C=S → C=NC1(F)SC(=C=O)C1=S: 103
- C=CNOC(=C)F → N=CCCC(=O)F: -300
- C=C(OC)C(CC)ON=O → CC/C=C(\CON=O)OC: 19
- CCC(=N)OCC#N → C=C=NNC(=O)CC: 126